Computed barriers for different R in [R]C[Si](C)(C)Cl with hydrogen bromide (electronic energies, gas phase; reactants and products apart; lowest routes found; ±3 kJ/mol)

R = 2-hydroxyethyl: Br.C[Si](C)(Cl)CCCO → C.C[Si](Cl)(Br)CCCO

| R | barrier (kJ/mol) | reaction energy (kJ/mol) |
|---|---|---|
| cyanomethyl | 148 | -103 |
| dihydroxyboryl | 153 | -92 |
| methyl | 176 | -107 |
| 2-hydroxyethyl | 178 | -106 |
| difluoromethyl | 190 | -101 |